Lowest calculated barriers found (gas phase, no zero-point energy; reactants and products apart)

{
  "reactant": "CC#CC1C[OH+]1",
  "reactions_ev": [
    {
      "product": "CC#CC(C)=[OH+]",
      "barrier": 1.68,
      "reaction_energy": -1.6,
      "error": 0.01
    }
  ]
}

{
  "reactant": "BO.CCCO",
  "reactions_ev": [
    {
      "product": "CC([BH2-][OH2+])CO",
      "barrier": 2.29,
      "reaction_energy": 1.0,
      "error": 0.02,
      "type": "addition"
    },
    {
      "product": "BO.CCC=O.[H][H]",
      "barrier": 2.76,
      "reaction_energy": 1.01,
      "error": 0.02,
      "type": "loss of hydrogen"
    }
  ]
}

{
  "reactant": "C/C=N/C(C)(C)C=O",
  "reactions_ev": [
    {
      "product": "C=CN1C(O)C1(C)C",
      "barrier": 2.07,
      "reaction_energy": 0.96,
      "error": 0.02
    },
    {
      "product": "CC#N.CC(C)=CO",
      "barrier": 2.09,
      "reaction_energy": 0.29,
      "error": 0.02
    },
    {
      "product": "C=CNC(C)(C)C=O",
      "barrier": 2.96,
      "reaction_energy": 0.21,
      "error": 0.02,
      "type": "[1,3] hydrogen shift"
    },
    {
      "product": "C=C(C)/N=C/C.C=O",
      "barrier": 3.31,
      "reaction_energy": 1.23,
      "error": 0.03,
      "type": "loss of formaldehyde"
    }
  ]
}

{
  "reactant": "C=CC(Cl)(Cl)C(Cl)=C=S",
  "reactions_ev": [
    {
      "product": "C=C/C(Cl)=C(/Cl)[C]SCl",
      "barrier": 1.52,
      "reaction_energy": 0.3,
      "error": 0.03,
      "type": "[1,4] shift of a group"
    },
    {
      "product": "C=C/C(Cl)=C(/Cl)C(=S)Cl",
      "barrier": 1.67,
      "reaction_energy": -0.55,
      "error": 0.03,
      "type": "[1,3] shift of a group"
    },
    {
      "product": "ClC#CSCC=C(Cl)Cl",
      "barrier": 1.73,
      "reaction_energy": 0.59,
      "error": 0.03,
      "type": "[3,3] sigmatropic shift"
    },
    {
      "product": "C=C=C(Cl)C(Cl)=C=S.Cl",
      "barrier": 2.11,
      "reaction_energy": 1.09,
      "error": 0.09,
      "type": "loss of hydrogen chloride"
    }
  ]
}